Computed activation energies (electronic energies, gas phase; relative to separate molecules; closed-shell steps only; machine-learned potential)

reactant: C[C@]1(O)CC[C@@H]1C=S
product: CC(=O)CC/C=C/S
barrier: 25.2 ± 0.6 kcal/mol

reactant: C[C@]1(O)CC[C@@H]1C=S
product: C=C(O)CC/C=C/S
barrier: 32.2 ± 0.6 kcal/mol

reactant: C[C@]1(O)CC[C@@H]1C=S
product: CC(=[OH+])CC/C=C/[S-]
barrier: 45.7 ± 2.1 kcal/mol

reactant: C[C@]1(O)CC[C@@H]1C=S
product: C=CC(C)(O)/C=C\S
barrier: 50.7 ± 2.1 kcal/mol

reactant: C[C@]1(O)CC[C@@H]1C=S
product: CCC(C=S)C(C)=O
barrier: 75.2 ± 0.6 kcal/mol

reactant: NC/C(N=O)=N/N
product: N=[N+]=C(CN)N[O-]
barrier: 21.9 ± 2.1 kcal/mol

reactant: NC/C(N=O)=N/N
product: C=N.NN=C=NO
barrier: 50.8 ± 2.1 kcal/mol

reactant: NC/C(N=O)=N/N
product: N/C=C(\N=O)NN
barrier: 63.5 ± 2.1 kcal/mol

reactant: CC1(N=C=N)[BH-]2[SiH2]C[S+]21
product: CC1=NC(=N)[S+]2C[SiH2][BH-]12
barrier: 18.1 ± 0.7 kcal/mol

reactant: N#CC1(Cl)NNSS1
product: Cl.N#CC1=NNSS1
barrier: 32.5 ± 0.6 kcal/mol

reactant: N#CC1(Cl)NNSS1
product: N#C/C(Cl)=N/NSS
barrier: 45.4 ± 2.1 kcal/mol

reactant: N#CC1(Cl)NNSS1
product: N#C/C(Cl)=N\NSS
barrier: 47.8 ± 2.1 kcal/mol

reactant: N#CC1(Cl)NNSS1
product: N=C=C(Cl)SSN=N
barrier: 53.2 ± 0.6 kcal/mol

reactant: NC1(N)C(O)=C2CC1O2
product: C=C=C(O)C(N)(N)C=O
barrier: 21.1 ± 2.2 kcal/mol

reactant: NC1(N)C(O)=C2CC1O2
product: NC1(N)[C@H]2CC(=O)[C@]21O
barrier: 32.2 ± 2.1 kcal/mol

reactant: O=c1occoc1=O.S=N[C@H]1[C@@H]2O[C@H]12
product: O=C1OC=CO[C@]1(O)SN=C1[C@H]2O[C@H]12
barrier: 27.6 ± 2.2 kcal/mol

reactant: C=NC(=C)CO.O[SiH2]S
product: C/C(CO)=N\CS[SiH2]O
barrier: 24.4 ± 0.6 kcal/mol

reactant: C=NC(=C)CO.O[SiH2]S
product: C/C(CO)=N\C[SiH](O)S
barrier: 32.3 ± 0.6 kcal/mol

reactant: C=NC(=C)CO.O[SiH2]S
product: C=NC(C)(CO)O[SiH2]S
barrier: 33.4 ± 0.6 kcal/mol

reactant: C=NC(=C)CO.O[SiH2]S
product: C/N=C(/CO)CS[SiH2]O
barrier: 34.9 ± 0.7 kcal/mol

reactant: C=NC(=C)CO.O[SiH2]S
product: C=N[C@H](CO)C[Si@H](O)S
barrier: 40.3 ± 0.6 kcal/mol

reactant: C=NC(=C)CO.O[SiH2]S
product: C=NC(CO)CO[SiH2]S
barrier: 61.1 ± 0.6 kcal/mol

reactant: C=C(C)[C@]1(NOC)C[C@H]1C
product: C=C(C)C(NOC)=C(C)C
barrier: 87.4 ± 2.1 kcal/mol